Easiest reactions found, calculated (electronic energies, gas phase; reactants and products apart; closed-shell steps only; from a machine-learned potential)

From C/C=N/C(C)=C\O

| product | barrier (eV) | reaction energy (eV) |
|---|---|---|
| C/C=[NH+]/C(C)=C\[O-] | 0.79 ± 0.02 | 0.49 ± 0.02 |
| CC/N=C(/C)C=O | 1.69 ± 0.02 | 0.18 ± 0.02 |
| CC1=N[C@H](C)[C@@H]1O | 2.39 ± 0.02 | 0.48 ± 0.02 |
| C=C(C=O)NCC | 2.98 ± 0.02 | -0.07 ± 0.02 |
| C=CN/C(C)=C\O | 3.25 ± 0.02 | 0.44 ± 0.02 |

From CCC(O)C(N)=C=O

| product | barrier (eV) | reaction energy (eV) |
|---|---|---|
| N[C@]1(C=O)CC[C@@H]1O | 2.10 ± 0.03 | -0.18 ± 0.02 |
| CCC(=O)/C(N)=C/O | 2.59 ± 0.03 | -0.91 ± 0.02 |
| CCC=O.NC=C=O | 2.70 ± 0.03 | 0.68 ± 0.02 |
| CC[C@H]1O[C@H]1N.[C-]#[O+] | 2.77 ± 0.03 | 0.14 ± 0.02 |
| C/C=C/C(N)=C=O.O | 2.78 ± 0.02 | 0.40 ± 0.02 |
| CCC1OC(O)=C1N | 2.93 ± 0.03 | 0.51 ± 0.03 |
| NC1=C(O)CCC1O | 3.01 ± 0.02 | -0.84 ± 0.02 |
| CCC(O)C=N.[C-]#[O+] | 3.30 ± 0.03 | -0.44 ± 0.02 |
| CC.NC(=C=O)C=O | 4.12 ± 0.02 | 0.28 ± 0.02 |

From C1CC2(C1)OCP2

| product | barrier (eV) | reaction energy (eV) |
|---|---|---|
| C=P.O=C1CCC1 | 2.21 ± 0.02 | 0.24 ± 0.02 |
| C=O.P=C1CCC1 | 2.33 ± 0.02 | 0.72 ± 0.02 |
| OCP=C1CCC1 | 2.56 ± 0.02 | -0.07 ± 0.02 |
| CCCC1=PCO1 | 3.16 ± 0.02 | -0.58 ± 0.02 |

From C=C(N)N(C)/C=N\C

| product | barrier (eV) | reaction energy (eV) |
|---|---|---|
| C/N=C\C/C(N)=N/C | 1.96 ± 0.02 | -0.34 ± 0.02 |
| C/N=C\N(C)C(C)=N | 2.37 ± 0.02 | -0.42 ± 0.02 |
| C=C([NH-])[NH+](C)/C=N\C | 2.49 ± 0.02 | 1.92 ± 0.02 |

From CC(C)CBr.[O-]/C(Br)=C1\C2O[S+]12

| product | barrier (eV) | reaction energy (eV) |
|---|---|---|
| CC(C)[C@H](Br)[C@@H]1OS/C1=C(/O)Br | 2.49 ± 0.04 | -0.20 ± 0.04 |

From C/C(C(=S)N=O)=C1/CN1

| product | barrier (eV) | reaction energy (eV) |
|---|---|---|
| CC1=C(N=O)SCC1=N | 0.85 ± 0.03 | -1.79 ± 0.03 |
| CC1=C([S-])[N+](=O)C12CN2 | 0.98 ± 0.03 | 0.23 ± 0.09 |